Addition, calculated barrier (electronic energies, gas phase; relative to separate molecules; closed-shell steps only; ±4 kJ/mol)

(barrier; kJ/mol)
C=C1ONC1=O.SC=C=C1CO1>>CC1(/C(C=S)=C2\CO2)ONC1=O  89
CC1ON=C1Br.NC1=NOSS1>>C[C@@H]1ON[C@]1(Br)N1OSSC1=N  110
C=C(O)C(=C)Cl.CN(C)CCO>>C/C(Cl)=C(\O)COCCN(C)C  307
CC#CC(C)C.FC(F)=S>>CC(C)=C=C(C)C(F)(F)S  99
CC(Br)CS.O=C1CCC1=S>>C[C@@H](Br)CS[C@]1(O)CCC1=S  113
C=C(O)OCCl.CC1=C(S)PC1>>C[C@@H]1CP[C@@]1(S)CC(=O)OCCl  124